Easiest reactions found, calculated (gas phase, no zero-point energy; products apart; closed-shell steps only; machine-learned potential, ±0.5 kcal/mol)

From COC1COC1=N

| product | barrier (kcal/mol) | reaction energy (kcal/mol) |
|---|---|---|
| C=COC.N=C=O | 54.1 | -10.4 |
| C=O.COC=C=N | 64.5 | +38.0 |
| COC(C#N)CO | 66.7 | -12.5 |
| C=O.NC1=CCO1 | 69.9 | +25.8 |
| COC(=C=N)CO | 89.6 | +15.7 |
| COCCOC#N | 89.9 | +2.5 |
| COC1=C(N)OC1 | 95.0 | +18.5 |

* * *

From O[C@]1(Cl)C[C@@H]1OF

| product | barrier (kcal/mol) | reaction energy (kcal/mol) |
|---|---|---|
| F.O=CCC(=O)Cl | 5.5 | -98.8 |
| F.O=C/C=C(\O)Cl | 11.2 | -95.8 |

* * *

From S=C=C1CCCC1

| product | barrier (kcal/mol) | reaction energy (kcal/mol) |
|---|---|---|
| C1CCC2=C(C1)S2 | 54.5 | +32.9 |
| S=CC1=CCCC1 | 68.6 | -7.6 |
| C1#CSCCCC1 | 73.8 | +29.4 |

* * *

From O[SiH2][C@H]1CNC[C@@H]1CF

| product | barrier (kcal/mol) | reaction energy (kcal/mol) |
|---|---|---|
| C=C1CNCC1[SiH2]O.F | 61.4 | +13.6 |
| C=C([SiH2]O)C(CN)CF | 66.4 | +9.7 |
| C=NCC(CF)C[SiH2]O | 104.6 | +12.0 |